Calculated relative energies of isomers, eV (gas phase, electronic energies; best shapes found; ±0.02 eV)

| isomer | energy |
|---|---|
| C/N=C(O)/C(C)=C\CO | 0.00 |
| CC/C=C(C)\C(O)=N\O | 0.70 |
| C=C/C(C)=C(/O)N(C)O | 1.60 |

| isomer | energy |
|---|---|
| F[SiH2]CCOCCl | 0.00 |
| COCC(F)[SiH2]Cl | 0.95 |
| FC([SiH3])COCCl | 2.45 |